Computed reactions, easiest found (gas phase, no zero-point energy; products apart; machine-learned potential)

**CCC(C)(OC=N)OCO**

| product | barrier (kcal/mol) | reaction energy (kcal/mol) |
|---|---|---|
| C=O.CCC(C)=O.NC=O | 24.1 ± 0.7 | +9.1 ± 0.7 |
| C=O.CCC(C)=O.N=CO | 37.1 ± 0.7 | +19.8 ± 0.7 |
| C/C=C(/C)OCO.N=CO | 43.4 ± 0.7 | +18.7 ± 0.7 |
| C=C(CC)OCO.N=CO | 47.2 ± 0.7 | +16.2 ± 0.7 |
| C=O.CCC(C)(O)OC=N | 49.0 ± 0.7 | +10.2 ± 0.7 |
| CCC(C)=O.N=COCO | 60.5 ± 0.7 | +2.4 ± 0.7 |
| CC(=O)OCO.CCC=N | 94.1 ± 0.7 | -3.8 ± 0.7 |

**CCC1(C)OCC1=C=O**

| product | barrier (kcal/mol) | reaction energy (kcal/mol) |
|---|---|---|
| C=O.CCC(C)=C=C=O | 46.8 ± 0.4 | +19.1 ± 0.4 |
| C=C=C=O.CCC(C)=O | 50.3 ± 0.4 | +13.9 ± 0.4 |
| C=C(CC)OCC#CO | 59.7 ± 0.4 | +26.5 ± 0.4 |
| CCC1(C)OC=C1C=O | 74.8 ± 0.4 | -7.9 ± 0.4 |

**COC#CC1(N)NCN1C**

| product | barrier (kcal/mol) | reaction energy (kcal/mol) |
|---|---|---|
| C=NCNC(N)=C=COC | 29.9 ± 0.7 | -20.0 ± 0.7 |
| COC1=C=C(N)NCN1C | 43.0 ± 0.7 | -28.8 ± 0.7 |
| C=NC.COC#CC(=N)N | 43.5 ± 0.7 | -2.1 ± 0.7 |
| C/N=C(/N)C#COC.C=N | 52.8 ± 0.7 | +0.6 ± 0.7 |
| COC#CC1=NCN1C.N | 59.1 ± 0.7 | +9.6 ± 0.7 |